Reactions found by calculation (gas phase, electronic energies; products apart; closed-shell steps only; ±0.7 kcal/mol)

O=C(O)C[NH:3][C:2](=O)[CH2:1]C=[O:4]>>C(=[CH2:1])[OH:4].O=C(O)C[N:3]=[C:2]=O
broken C1-C2, N3-H5; formed O4-H5
activation energy 45.9 kcal/mol, ΔE = +27.5 kcal/mol

O=C[CH2:1]C(NCC(=O)O)=[O:2]>>O=C/[CH:1]=C(\NCC(=O)O)[OH:2]
broken C1-H3; formed O2-H3
activation energy 54.5 kcal/mol, ΔE = +9.0 kcal/mol

O=C(O)CNC(=O)[CH2:1]C=[O:2]>>O=C(O)CNC(=O)/[CH:1]=C/[OH:2]
broken C1-H3; formed O2-H3
activation energy 63.8 kcal/mol, ΔE = +4.4 kcal/mol

O=CCC(=O)N[CH2:1][C:2](=O)[OH:3]>>O=CCC(=O)N[CH3:1].O=[C:2]=[O:3]
broken C1-C2, O3-H4; formed C1-H4
activation energy 80.3 kcal/mol, ΔE = -5.3 kcal/mol

O=C[CH2:1][C:2](=O)[NH:3]CC(=O)O>>O=C(O)C[N:3]=[C:2]=O.O=C[CH3:1]
broken C1-C2, N3-H4; formed C1-H4
activation energy 85.6 kcal/mol, ΔE = +18.2 kcal/mol

CC(C)(C)CNC(=O)[CH2:1][O:2][C:3](C)=[O:4]>>CC(C)(C)CNC(=O)[CH:1]=[O:2].C[C:3][OH:4]
broken C1-H5, O2-C3; formed O4-H5
activation energy 104.6 kcal/mol, ΔE = +82.1 kcal/mol

C=C(C)C[NH:3][C:2](=O)[CH2:1]C(C)=[O:4]>>C=C(C)C[N:3]=[C:2]=O.CC(=[CH2:1])[OH:4]
broken C1-C2, N3-H5; formed O4-H5
activation energy 46.4 kcal/mol, ΔE = +29.8 kcal/mol

C=C(C)C[NH:2]C(C[C:3](C)=[O:4])=[O:1]>>C=C(C)C/[N:2]=C1/C[C:3](C)([OH:4])[O:1]1
broken N2-H5; formed O1-C3, O4-H5
activation energy 60.6 kcal/mol, ΔE = +27.7 kcal/mol

C=C(C)CNC(=O)[CH2:1][C:2](=O)[CH3:3]>>C=C(C)CNC(=O)[CH:1]=[C:2]=O.[CH4:3]
broken C1-H4, C2-C3; formed C3-H4
activation energy 85.6 kcal/mol, ΔE = +23.9 kcal/mol